Calculated relative energies of isomers, kcal/mol (gas phase, electronic energies; best shapes found; machine-learned potential, ±0.6 kcal/mol)

| isomer | energy |
|---|---|
| C=C(NC)[Si](C)(C)C | 0.0 |
| C/N=C(/C)[Si](C)(C)C | 1.0 |
| [CH2-]/[NH+]=C(/C)[Si](C)(C)C | 28.5 |

---

| isomer | energy |
|---|---|
| C/C=C/C(CC)=N\C | 0.0 |
| C=N/C(=C/CC)CC | 3.8 |
| CC/C(=N/C)C1CC1 | 10.9 |